Isomers, calculated energies in kcal/mol (gas phase, no zero-point energy; best shapes found; machine-learned potential, ±0.6 kcal/mol)

| isomer | energy |
|---|---|
| C=C/C=C(/C)C(N)=O | 0.0 |
| C[C@]12C[C@H](C1)NC2=O | 6.7 |
| CC1(C(N)=O)C=CC1 | 10.3 |
| CC1(C(=N)O)C=CC1 | 22.1 |
| C[C@@]12C=C[C@@H]1[C@]2(N)O | 54.4 |